[1,3] hydrogen shift: 25 computed examples (gas phase, no zero-point energy; closed-shell steps only; from a machine-learned potential, ±0.6 kcal/mol)

barrier in kcal/mol
CCB1CNC(S)C1 | CCB1C[NH2+]C([S-])C1 | 30.1
NC(=C=O)[NH+]1[BH2-]C1N | NC(=C=O)N1[BH2-]C1[NH3+] | 37.3
C=CNC(N)(O)N=O | C=C[N-]C(N)(O)[NH+]=O | 38.2
NC(=C=CO)C[SiH3] | N=C(/C=C/O)C[SiH3] | 40.5
COCCOP(=O)(O)OC | COCCOP(=O)([O-])[OH+]C | 41.1
N=C([O-])CC(F)(F)F | [NH-]/C(O)=C/C(F)(F)F | 45.0
COP(=O)(O)OCCl | COP(=O)([O-])[OH+]CCl | 45.4
C=C(C)C(=C)PN | C=C(C)/C(C)=P\N | 48.2
NC(N)=COC(N)N | N=C(N)COC(N)N | 59.1
C=C(O)C(C)(N)CC | CCC(C)(N)C(C)=O | 59.5
CC(C)CC(/C=C/O)C(=O)F | CC(C)CC(CC=O)C(=O)F | 60.4
CCC(O)(CBr)NC | CCC(O)([CH-]Br)[NH2+]C | 60.6
C#CC(C)(C=C=NN)SC | C#CC(C)(/C=C\N=N)SC | 62.1
CC#CCC(=O)/C=C(/[O-])CC(F)(F)F | CC#C/C=C(/[O-])CC(=O)CC(F)(F)F | 62.3
C=C(N)C1=CCC(=O)C1 | CC(=N)C1=CCC(=O)C1 | 65.0
C=NC/C(F)=C/C#C[SiH3] | C=NC/C(F)=C/C=C=[SiH2] | 65.3
COP(=O)(O)OCCC(C)=O | COP(=O)(O)OC/C=C(\C)O | 65.6
O=CCC1=CNC1 | O/C=C/C1=CNC1 | 66.0
CC(=O)CNC(N)C(C)=O | CC(=O)C(N)N/C=C(\C)O | 68.3
CC(=O)N(S)C=S | C=C(O)N(S)C=S | 70.1
CC1CC(=O)CCN1C | CC1CC(O)=CCN1C | 71.4
C[SiH2]Cc1c(C)c[nH]c1N | C[SiH2]CC1=C([NH-])[NH2+]C=C1C | 76.7
CC(=O)C1=C(C)N(C)C1 | C=C1/C(=C(/C)[O-])C[NH+]1C | 76.8
CC(C=O)CC(=O)F | CC(C=O)/C=C(/O)F | 78.8
COC([O-])(F)Cc1ccc(N)cc1 | COC([O-])(F)CC1=CCC(=N)C=C1 | 79.3